Isomers by computed energy, kJ/mol (gas phase, electronic energies; best shapes found)

isomer,energy
C/C=C(\O[SiH2]N)C(C)(N)O,0
C[C@@H]([SiH2]N)C(=O)[C@@](C)(N)O,47 ± 3
C/C([SiH2]N)=C(/O)C(C)(N)O,101 ± 3
C[C@@H]([SiH2]N)[C@@]1(O)O[C@]1(C)N,130 ± 3

---

isomer,energy
Fc1cc(Cl)co1,0
O=CC(F)=C=CCl,134 ± 2
O=CC=C=C(F)Cl,135 ± 2
O=CC(Cl)C#CF,204 ± 2
O/C=C(/Cl)C#CF,210 ± 2
FC1=C=C(Cl)CO1,211 ± 2
FC1=C=CC(Cl)O1,246 ± 2

---

isomer,energy
C=C/C(C=C=C=[S+]C)=[B-](\C)O,0
CSC1=C=CC(B(C)O)=CC1,39 ± 3
C=C1C(SC)=C=CC1B(C)O,103 ± 9

---

isomer,energy
CCC#CCC(=O)CO,0
CC/C=C1\CC1(O)C=O,35 ± 2
CCC#CC/C(O)=C\O,53 ± 2
CCC1=CC1/C(O)=C\O,129 ± 2

---

isomer,energy
CC/C(N)=C/C(C)=S,0
CC/C(N)=C\C(C)=S,42 ± 2
CCC(=N)/C=C(/C)S,56 ± 2
CCC(N)=C=C(C)S,129 ± 2
CCC([NH3+])=C=C(C)[S-],251 ± 2

---

isomer,energy
F[C@@]1(Cl)CC[C@@H]2S[C@@H]21,0
FC1(Cl)C=C(S)CC1,5 ± 2
F[C@@]1(Cl)CC=C[C@@H]1S,29 ± 2

---

isomer,energy
CSC1[NH2+]C([O-])=CC1=O,0
CSC(N)C(=O)C=C=O,20 ± 3
CSC(N)C(O)=C=C=O,104 ± 3
CSC(N)C(=O)C#CO,171 ± 3

---

isomer,energy
CCCCC(=O)S,0
CCCCC(O)=S,10 ± 2
OC1(S)CCCC1,18 ± 2
CCC/C=C(\O)S,73 ± 2

---

isomer,energy
C=C(F)C1=CCSC1,0
C=C=C1CSCC1F,77 ± 2
C=CC(=C)C(F)C=S,98 ± 2
C#CC(=C)C(F)CS,143 ± 2

---

isomer,energy
CCC(O)(CS)CBr,0
CCCC(O)(S)CBr,5 ± 2
CCC(O)(S)CCBr,10 ± 2